[1,3] hydrogen shift, calculated barrier and reaction energy (gas phase, no zero-point energy; closed-shell steps only)

(barrier, reaction energy; kcal/mol)
C=C1CC(NC)=CO1>>C=C1C/C(=N\C)CO1  71 ± 1  -3 ± 1
C/C=C(\N)N(S)/C=N/N>>C/C=C(\[NH-])[NH+](S)/C=N/N  59 ± 1  48 ± 1
O=CC(O)C[N+](=O)[O-]>>O=CC(O)/C=[N+](/[O-])O  68 ± 1  15 ± 1
NC(=O)CCO>>N/C(O)=C\CO  66 ± 1  25 ± 1
CC(=O)NC(O)COC(F)(F)F>>C/C(O)=N\C(O)COC(F)(F)F  51 ± 1  15 ± 1
C=CC/C=C/C#[N+]C(C)(C)C>>C/C=C/C=C/C#[N+]C(C)(C)C  75 ± 1  -10 ± 1
C=C(C)C(C)=C(N)N>>C=C(C)/C(C)=C(/[NH-])[NH3+]  53 ± 1  38 ± 1
CC(=O)C(O)CCCl>>C/C(O)=C(\O)CCCl  73 ± 1  12 ± 1
C=CC(=O)CC(=C)O>>C=CC(=O)CC(C)=O  60 ± 1  -11 ± 1
C[C@@]1(N)C[C@@H]1NN>>C[C@@]1([NH3+])[CH-][C@@H]1NN  73 ± 1  60 ± 1
COC(=O)C(O)CS(C)(=O)=O>>C=S(=O)(O)CC(O)C(=O)OC  65 ± 1  48 ± 1
CC(=O)NCC(O)B(O)O>>C=C(O)NCC(O)B(O)O  72 ± 1  26 ± 1
O=C1[C@@H](N=S)C[C@@H]1F>>O=C1/C(=N\S)CC1F  39 ± 2  -18 ± 2
CC(=O)C1CC(=C=S)N1C>>C=C(O)C1CC(=C=S)N1C  69 ± 1  7 ± 1
C=CCCC(O)c1ccc(N)cc1>>C=CCCC(O)C1=CCC(=N)C=C1  83 ± 1  27 ± 1